Calculated reactions (electronic energies, gas phase; relative to separate molecules; closed-shell steps only; machine-learned potential)

# NCCC(=O)OO.[SiH4]
  NCCC(=O)OO[SiH3].[H][H]   Ea = 1.73 ± 0.02 eV
  NCCC(OO)O[SiH3]   Ea = 1.82 ± 0.02 eV  (addition)
  NCCC=O.OO[SiH3]   Ea = 2.01 ± 0.02 eV
# CC(=O)OO.CN(C)C
  CC(=O)O.C[N+](C)(C)[O-]   Ea = 0.34 ± 0.03 eV
# CC(=O)CC(=O)OO.CN(C)C
  CC(=O)CC(=O)O.C[N+](C)(C)[O-]   Ea = 0.29 ± 0.04 eV
# C=CO.O=C(O)CCC(=O)OO
  O=C(O)CCC(=O)O.OC1CO1   Ea = 0.89 ± 0.02 eV
  O=CCC(O)(CCC(=O)O)OO   Ea = 0.98 ± 0.02 eV  (addition)
  O=CCC(O)(O)CCC(=O)OO   Ea = 1.13 ± 0.02 eV  (addition)
  C=COC(=O)CCC(=O)OO.O   Ea = 2.11 ± 0.02 eV
# C=CO.CC(=O)OO
  CC(=O)O.OC1CO1   Ea = 0.80 ± 0.01 eV
  CC(O)(CC=O)OO   Ea = 1.00 ± 0.01 eV  (addition)
# CC(=O)OO.O
  CC(O)(O)OO   Ea = 1.77 ± 0.01 eV  (addition)
  CC(=O)O.OO   Ea = 2.03 ± 0.01 eV
# O.O=C(CCF)OO
  OOC(O)(O)CCF   Ea = 1.85 ± 0.03 eV  (addition)
  O=C(O)CCF.OO   Ea = 1.91 ± 0.02 eV
  CCF.O=C(O)OO   Ea = 3.87 ± 0.02 eV
# CC(C=O)C1CCC1
  CCC/C=C(\C)C=O   Ea = 2.99 ± 0.09 eV
  C/C(=C/O)C1CCC1   Ea = 3.14 ± 0.02 eV  ([1,3] hydrogen shift)
  C[C@H]1[C@@H]2C[C@@H](C2)[C@H]1O   Ea = 3.56 ± 0.02 eV
  C1CCC1.CC=C=O   Ea = 3.66 ± 0.01 eV
  CCC/C=C(/C)C=O   Ea = 3.66 ± 0.01 eV
# CC(C)C(C=O)CCF
  C=CC.O/C=C\CCF   Ea = 2.54 ± 0.03 eV  (loss of propene)
  C=CC.O/C=C/CCF   Ea = 2.54 ± 0.03 eV  (loss of propene)
  C=CC(C=O)C(C)C.F   Ea = 2.69 ± 0.03 eV  (loss of hydrogen fluoride)
  C=CF.CC(C)/C=C/O   Ea = 2.80 ± 0.03 eV
  C=O.CC(C)=CCCF   Ea = 2.96 ± 0.03 eV  (loss of formaldehyde)
  CC(C)/C(=C/O)CCF   Ea = 3.18 ± 0.03 eV  ([1,3] hydrogen shift)
# C#CC(C=O)CC(=O)OC
  C#CC1=COC(O)(OC)C1   Ea = 1.75 ± 0.02 eV
  C#C[C@H]1C=C(OC)O[C@H]1O   Ea = 2.34 ± 0.02 eV
  COC(=O)Cc1ccoc1   Ea = 2.56 ± 0.02 eV
  COC(=O)CC1=C=COC1   Ea = 2.75 ± 0.02 eV
  C#C/C(=C\O)CC(=O)OC   Ea = 3.02 ± 0.02 eV  ([1,3] hydrogen shift)
  COC1(O)C=C=C(C=O)C1   Ea = 3.02 ± 0.02 eV
  C#CC(C=O)/C=C(/O)OC   Ea = 3.25 ± 0.02 eV  ([1,3] hydrogen shift)
  COC1CC(C=O)=C=CO1   Ea = 3.87 ± 0.02 eV
# C#CCCC(C=O)C1CC1
  O[C@H]1C=C=CC[C@H]1C1CC1   Ea = 2.43 ± 0.02 eV
  C1=CCC(C2CC2)COC=1   Ea = 2.70 ± 0.02 eV
# O=CC(CO)CC(=O)O
  C=O.O=C(O)C/C=C\O   Ea = 1.82 ± 0.02 eV  (loss of formaldehyde)
  O=C1C[C@H](CO)[C@H](O)O1   Ea = 2.03 ± 0.02 eV
  OCC1=COC(O)(O)C1   Ea = 2.09 ± 0.02 eV
  C=C(C=O)CC(=O)O.O   Ea = 2.35 ± 0.02 eV  (loss of water)
  OC[C@H]1C=C(O)O[C@H]1O   Ea = 2.39 ± 0.02 eV
  O=C(O)C/C(=C\O)CO   Ea = 3.21 ± 0.02 eV  ([1,3] hydrogen shift)
  CC(C=O)CO.O=C=O   Ea = 3.36 ± 0.02 eV  (loss of carbon dioxide)
  O.O=C=CC(C=O)CO   Ea = 3.49 ± 0.02 eV  (loss of water)
  C=O.O=CCCC(=O)O   Ea = 4.05 ± 0.02 eV  (loss of formaldehyde)